Calculated relative energies of isomers, kcal/mol (electronic energies, gas phase; best shapes found; from a machine-learned potential, ±0.7 kcal/mol)

isomer,energy
N#CC#CC1(N)CC[SiH2]N1,0.0
N#CC#C[SiH2]CCC(=N)N,4.5
N#CC#CC(=N)CC[SiH2]N,5.1

isomer,energy
C#CC(C)C=C=NSC,0.0
C=C1C(=C=NSC)C1C,8.6
C#CC(C)C#CNSC,16.9

isomer,energy
CCS(=O)[Cl+][Al-]([Cl])([Cl])[Cl],0.0
CS(=O)C[Cl+][Al-]([Cl])([Cl])[Cl],14.9
C[S+](O)[CH-][Cl+][Al-]([Cl])([Cl])[Cl],34.8

isomer,energy
N=C1CC[C@](N)([C@H](Br)CF)C1,0.0
CC[C@@](N)(CC#N)[C@H](Br)CF,1.3
CC[C@@](N)(C=C=N)[C@H](Br)CF,26.0

isomer,energy
CCC(CC)C(=N)CO,0.0
C=C(N)C(O)(CC)CC,1.0
CCC(CC)=C(N)CO,6.0
CCC(CC)C1(N)CO1,15.0
CCC(CC)=C([NH3+])[CH-]O,69.3

isomer,energy
CCN1C(=N)[C@@H](C)O[C@@H]1N,0.0
CC/C(=N/N)N(C=O)CC,18.1
C/C=C(/NN)N(C=O)CC,27.9